Calculated reactions, lowest barriers found (electronic energies, gas phase; products apart, ions in contact; closed-shell steps only; from a machine-learned potential)

From S=CC1=NO[SiH2]CO1
1. S=C[C@]12NO[Si@H]1CO2; Ea = 261 ± 9 kJ/mol; energy change 108 ± 2 kJ/mol
2. S=C=C1NO[SiH2]CO1; Ea = 270 ± 2 kJ/mol; energy change 93 ± 2 kJ/mol
3. [O-][SiH]1COC(C=[SH+])=N1; Ea = 273 ± 3 kJ/mol; energy change -15 ± 9 kJ/mol
4. N=C(C=S)OC[SiH]=O; Ea = 287 ± 9 kJ/mol; energy change -85 ± 2 kJ/mol
5. S=C/N=C1\OC[SiH2]O1; Ea = 315 ± 2 kJ/mol; energy change -178 ± 2 kJ/mol

* * *

From CC(F)OP(C)N
1. CC=O.CP(N)F; Ea = 206 ± 2 kJ/mol; energy change 26 ± 2 kJ/mol
2. C=COP(C)N.F; Ea = 207 ± 2 kJ/mol; energy change 93 ± 2 kJ/mol
3. CC(O)F.CP=N; Ea = 242 ± 2 kJ/mol; energy change 190 ± 2 kJ/mol
4. C=CF.CP(N)O; Ea = 318 ± 2 kJ/mol; energy change 110 ± 2 kJ/mol

* * *

From C=[O+]Cc1cccs1
1. C1=CC2COCC2=[S+]1; Ea = 64 ± 2 kJ/mol; energy change 0 ± 2 kJ/mol
2. C1=CC2(COC2)[S+]=C1; Ea = 102 ± 2 kJ/mol; energy change 42 ± 2 kJ/mol
3. C=C1C=CC=[S+]1.[CH]O; Ea = 366 ± 2 kJ/mol; energy change 239 ± 2 kJ/mol

* * *

From C=C=C1CC(=C)O[SiH2]1
1. C=CC1=CC(=C)O[SiH2]1; Ea = 305 ± 2 kJ/mol; energy change -83 ± 2 kJ/mol
2. C#CCC(=C=C)[SiH2]O; Ea = 339 ± 2 kJ/mol; energy change 86 ± 2 kJ/mol
3. C=C=C(CC=C)[SiH]=O; Ea = 363 ± 3 kJ/mol; energy change 65 ± 2 kJ/mol
4. C=C=C1[SiH2]O[C@H]2C[C@@H]12; Ea = 489 ± 9 kJ/mol; energy change 48 ± 2 kJ/mol

* * *

From C/C=C(\OCS)C(F)F
1. C=S.CCC(=O)C(F)F; Ea = 143 ± 3 kJ/mol; energy change 28 ± 3 kJ/mol
2. C/C=C(\O)C(F)F.C=S; Ea = 184 ± 3 kJ/mol; energy change 61 ± 3 kJ/mol
3. C[C@H]1SCO[C@H]1C(F)F; Ea = 239 ± 9 kJ/mol; energy change -78 ± 3 kJ/mol
4. CC(CS)C(=O)C(F)F; Ea = 271 ± 9 kJ/mol; energy change -82 ± 3 kJ/mol
5. C=C/C(=C/F)OCS.F; Ea = 336 ± 3 kJ/mol; energy change 82 ± 3 kJ/mol
6. CC=C=C(F)F.OCS; Ea = 377 ± 3 kJ/mol; energy change 154 ± 3 kJ/mol

* * *

From C/N=C(/C)C/C(C)=C\O
1. C/C=N/C.C=C(C)C=O; Ea = 244 ± 3 kJ/mol; energy change 55 ± 3 kJ/mol
2. CC=C=O.CN=C(C)C; Ea = 383 ± 3 kJ/mol; energy change 68 ± 3 kJ/mol